Calculated reaction path (electronic energies, gas phase; machine-learned potential, ±0.6 kcal/mol)

N/C=C1\C=CSCC1Cl → N=CC1=CC[S+](Cl)[CH-]C1

Start (Å)
N 2.43 -0.50 -1.28
C 1.05 -0.53 -1.28
C 0.23 -0.04 -0.32
C 0.71 0.68 0.84
C -0.06 1.07 1.88
S -1.75 0.72 2.08
C -1.93 -0.56 0.82
C -1.24 -0.22 -0.49
Cl -2.00 1.26 -1.20
H 2.87 0.18 -0.68
H 2.86 -0.56 -2.18
H 0.62 -1.05 -2.12
H 1.75 0.96 0.89
H 0.35 1.66 2.68
H -3.00 -0.69 0.67
H -1.50 -1.49 1.20
H -1.44 -1.01 -1.21

Saddle point (Å), 66.8 kcal/mol above the start
N 1.98 0.44 -1.40
C 1.06 -0.46 -1.49
C 0.36 -0.68 -0.24
C 1.03 0.08 0.85
C 0.22 0.88 1.68
S -1.43 0.97 1.60
C -1.83 -0.65 0.88
C -0.96 -0.93 -0.30
Cl -2.10 1.56 -1.16
H 1.76 0.77 -0.13
H 2.45 0.76 -2.24
H 0.76 -0.92 -2.42
H 1.93 -0.33 1.30
H 0.68 1.60 2.35
H -2.87 -0.57 0.58
H -1.70 -1.38 1.67
H -1.42 -1.23 -1.23

Product (Å), 30.3 kcal/mol from the start
N 2.42 -0.12 -1.66
C 1.20 -0.49 -1.63
C 0.40 -0.34 -0.41
C 1.04 0.30 0.78
C 0.08 1.05 1.66
S -1.53 0.97 1.60
C -1.76 -0.63 0.79
C -0.88 -0.75 -0.41
Cl -2.73 1.98 -0.22
H 1.83 0.97 0.44
H 2.82 -0.29 -2.58
H 0.68 -0.93 -2.48
H 1.54 -0.46 1.39
H 0.45 1.89 2.24
H -2.81 -0.69 0.54
H -1.51 -1.38 1.55
H -1.32 -1.16 -1.31

Changing bonds at start, saddle and product (Å; atoms numbered as listed): N1–H10 1.01, 1.33, 2.43; C8–Cl9 1.81, 2.86, 3.30; C4–H10 2.69, 1.41, 1.09; S6–Cl9 3.34, 2.90, 2.40